Computed reactions and their energies (gas phase, no zero-point energy; products apart; ±0.6 kcal/mol)

Reactions of CCC1=C([SiH2]S)NC1
  CCC1C[NH+]=C1[SiH2][S-]   ΔE 0 kcal/mol
  C=C(CC)C(=N)[SiH2]S   ΔE -17 kcal/mol
  CCC1=CNC1.[SiH2]=S   ΔE 30 kcal/mol
  CCC1=CN([SiH2]S)C1   ΔE -13 kcal/mol
  CCC1([SiH2]S)C=NC1   ΔE -4 kcal/mol


Reactions of OC(=[OH+])C1(F)[BH2-]S1
  O=C(O)C1(F)[BH2-][SH+]1   ΔE -8 kcal/mol
  F.O=C(O)C1=[S+][BH2-]1   ΔE 8 kcal/mol
  OC(O)C1(F)BS1   ΔE -4 kcal/mol